Calculated reaction energies (gas phase, electronic energies; closed-shell steps only; from a machine-learned potential, ±0.7 kcal/mol)

**C=CC(=O)C=C=C(F)CC**
1. C=CC(=O)/C=C\C(F)=C\C; reaction energy -13.9 kcal/mol  ([1,3] hydrogen shift)